Lowest calculated barriers found (electronic energies, gas phase; products apart; machine-learned potential)

CS(=O)(=O)C1C[O+]1[B-](F)(F)F

| product | barrier (kcal/mol) | reaction energy (kcal/mol) |
|---|---|---|
| CS(=O)(=O)C(CF)OB(F)F | 39 ± 1 | -11 ± 1 |
| CS(=O)(=O)C(F)COB(F)F | 43 ± 1 | -10 ± 1 |
| CS(=O)(O)=C1C[O+]1[B-](F)(F)F | 65 ± 1 | 53 ± 1 |
| C=S(=O)(O)C1C[O+]1[B-](F)(F)F | 65 ± 1 | 46 ± 1 |

---

C=C=C(Br)C1(Cl)CSCN1

| product | barrier (kcal/mol) | reaction energy (kcal/mol) |
|---|---|---|
| C=C=C(Br)C1=NCSC1.Cl | 18 ± 1 | 7 ± 1 |
| C=C=C(Br)C1=CSCN1.Cl | 23 ± 1 | 14 ± 1 |
| C#C/C(Br)=C1\CSCN1.Cl | 24 ± 1 | 12 ± 1 |
| C=C=C(Br)C(Cl)(CS)N=C | 56 ± 1 | 16 ± 1 |
| CC1=C(Br)C2(Cl)CSCN12 | 82 ± 1 | -10 ± 1 |

---

C=C(F)C(F)O/N=C(/C)F

| product | barrier (kcal/mol) | reaction energy (kcal/mol) |
|---|---|---|
| CC(F)(C/C(F)=C/F)N=O | 49 ± 1 | 17 ± 1 |

---

COC1(C=O)CCSC1=C=N

| product | barrier (kcal/mol) | reaction energy (kcal/mol) |
|---|---|---|
| CO.N#CC1=C(C=O)CCS1 | 48 ± 1 | -14 ± 1 |
| C=O.N=C=C1SCC/C1=C/O | 53 ± 1 | 15 ± 1 |
| COC1(C=O)CC[SH+][C-]1C#N | 63 ± 1 | 21 ± 1 |
| CO.N=C=C1SCC=C1C=O | 65 ± 1 | 11 ± 1 |
| C=CC(C=O)(OC)C(S)=C=N | 73 ± 2 | 22 ± 1 |
| CO.N=C=C1SCCC1=C=O | 79 ± 1 | 20 ± 1 |
| C=CC(C=O)(OC)C(=S)C=N | 85 ± 1 | 14 ± 1 |

---

C=C1C(C)=C(OC)C1C

| product | barrier (kcal/mol) | reaction energy (kcal/mol) |
|---|---|---|
| C=C=C(C)/C(=C/C)OC | 41 ± 1 | 11 ± 1 |
| COC1=C(C)[C@H]2C[C@@]12C | 82 ± 2 | 20 ± 1 |
| COC1=C(C)C(C)=C1C | 83 ± 1 | 32 ± 1 |

---

C/N=N\C=C(\C)Br

| product | barrier (kcal/mol) | reaction energy (kcal/mol) |
|---|---|---|
| C=N/N=C\C(C)Br | 40 ± 1 | -14 ± 1 |
| C=[NH+][N-]/C=C(/C)Br | 61 ± 1 | 11 ± 1 |